Isomers, calculated energies in kJ/mol (gas phase, no zero-point energy; best shapes found; ±3 kJ/mol)

O=C(Cl)C1=C=CSC=C1  0
C#C/C(=C\C=S)C(=O)Cl  12
C#C/C(=C/C=S)C(=O)Cl  22
C#CC1(C(=O)Cl)C=CS1  57

CC1(CF)CCNP1C#N  0
CC1(CF)C=CNC(=N)P1  70
CC(CF)(CC=N)PC#N  97
CC(CF)(CC=N)P1#CN1  322